[1,2] hydrogen shift, calculated barrier (gas phase, electronic energies; closed-shell steps only)

barrier in kcal/mol
C[C@H]1CN(O)[C@](C)(F)C1 | CC1C[NH+]([O-])C(C)(F)C1 | 48.2 ± 0.6
CCC1=CCCN(O)C1Br | CCC1=CCC[NH+]([O-])C1Br | 51.6 ± 0.7
CCP1#CC=CC1 | CCP1C=C=CC1 | 70.3 ± 2.1
C/[O+]=C\CC1CC1 | COC[CH+]C1CC1 | 25.4 ± 0.3
N=C1C=NC(C[SiH3])=CC1 | [NH-]C1=CCC(C[SiH3])=[N+]=C1 | 52.0 ± 0.6
NCC1=CNO1 | NCC1[C]NO1 | 59.4 ± 0.4